Computed reactions, easiest found (gas phase, electronic energies; reactants and products apart; closed-shell steps only; machine-learned potential)

{"reactant": "C/N=c1\\[nH]onc1C.C=C1CC1=S", "reactions_kcal_mol": [{"product": "C=C1CC1SN(C)c1nonc1C", "barrier": 16.9, "reaction_energy": -39.5, "error": 0.9, "type": "addition"}, {"product": "C=N[C@@]1([C@@]2(C)CC2=S)NON=C1C", "barrier": 30.8, "reaction_energy": -24.6, "error": 0.9, "type": "addition"}, {"product": "C=C1/C(=N/C)NON1C1(C)CC1=S", "barrier": 39.5, "reaction_energy": -9.3, "error": 2.2, "type": "addition"}]}


{"reactant": "BrC1CC=C[SiH2]1", "reactions_kcal_mol": [{"product": "Br[SiH]1C=CCC1", "barrier": 51.0, "reaction_energy": -38.6, "error": 0.5}, {"product": "Br.C1=C[SiH2]C=C1", "barrier": 53.6, "reaction_energy": 17.7, "error": 0.5, "type": "loss of hydrogen bromide"}, {"product": "Br.C1=C[SiH]=CC1", "barrier": 65.2, "reaction_energy": 38.4, "error": 2.6, "type": "loss of hydrogen bromide"}, {"product": "BrC1CCC=[SiH]1", "barrier": 101.5, "reaction_energy": 23.9, "error": 2.0, "type": "[1,3] hydrogen shift"}]}


{"reactant": "F[C@@]1(Cl)COC[C@H]2CN21", "reactions_kcal_mol": [{"product": "Cl.FC1=COCC2CN12", "barrier": 50.0, "reaction_energy": 19.9, "error": 0.7, "type": "loss of hydrogen chloride"}, {"product": "FC1=NCC(Cl)COC1", "barrier": 52.0, "reaction_energy": -18.2, "error": 0.6}, {"product": "CC1=NC(F)(Cl)COC1", "barrier": 61.4, "reaction_energy": -22.8, "error": 2.1}, {"product": "FCC1COCC(Cl)=N1", "barrier": 66.5, "reaction_energy": -17.6, "error": 0.6}, {"product": "FC1(Cl)COC=CCN1", "barrier": 66.7, "reaction_energy": -13.4, "error": 2.1}, {"product": "C[C@@H]1CO[C@@H](Cl)C(F)=N1", "barrier": 75.3, "reaction_energy": -25.0, "error": 2.1}]}


{"reactant": "C=C(C)/C=C/C(O)[SiH3]", "reactions_kcal_mol": [{"product": "C=C(C)[C@@H]1C[C@H](O)[SiH2]1", "barrier": 63.1, "reaction_energy": -1.0, "error": 2.1}, {"product": "CC(C)=C[C@@H]1[SiH2][C@H]1O", "barrier": 65.4, "reaction_energy": 13.2, "error": 0.6}, {"product": "CC(C)=C/C=C(/O)[SiH3]", "barrier": 67.6, "reaction_energy": -5.9, "error": 0.6, "type": "[1,5] hydrogen shift"}]}


{"reactant": "CSC(=S)N1NO1", "reactions_kcal_mol": [{"product": "CSC(=S)/N=[NH+]\\[O-]", "barrier": 20.6, "reaction_energy": -45.5, "error": 2.1, "type": "ring opening"}, {"product": "CSC(=S)[N+](=N)[O-]", "barrier": 23.1, "reaction_energy": -42.5, "error": 2.1, "type": "ring opening"}, {"product": "CSC1=[N+]([O-])NS1", "barrier": 25.6, "reaction_energy": -22.3, "error": 2.1, "type": "[1,4] shift of a group"}, {"product": "CSC(=S)/N=[NH+]/[O-]", "barrier": 26.2, "reaction_energy": -48.1, "error": 2.1, "type": "ring opening"}]}


{"reactant": "CCCN=C=S.S=C1[C@H]2CC[C@@H]12", "reactions_kcal_mol": [{"product": "CC/C=N\\C(=S)S[C@@H]1[C@@H]2CC[C@@H]21", "barrier": 30.4, "reaction_energy": -19.0, "error": 0.8, "type": "addition"}]}


{"reactant": "CCC(=S)N=S.N=C/C=C/ON", "reactions_kcal_mol": [{"product": "CC/C(S)=N/SNO/C=C/C=N", "barrier": 22.2, "reaction_energy": -36.2, "error": 2.2, "type": "addition"}, {"product": "CCC(=S)NSC(C=C=N)ON", "barrier": 30.4, "reaction_energy": -36.6, "error": 2.2, "type": "addition"}]}


{"reactant": "C=N[C@@]1(C)OC[C@H]1C", "reactions_kcal_mol": [{"product": "C=CCO/C(C)=N\\C", "barrier": 45.1, "reaction_energy": -0.7, "error": 0.6}, {"product": "C=N/C(C)=C\\C.C=O", "barrier": 49.9, "reaction_energy": 16.2, "error": 0.6, "type": "retro-[2+2] cycloaddition"}, {"product": "C/N=C(/C)C(C)C=O", "barrier": 55.0, "reaction_energy": -12.2, "error": 0.6}, {"product": "C=CC.C=NC(C)=O", "barrier": 61.9, "reaction_energy": 2.7, "error": 0.6, "type": "retro-[2+2] cycloaddition"}]}